Lowest calculated barriers found (gas phase, no zero-point energy; relative to separate molecules; ±4 kJ/mol)

reaction, barrier, reaction energy (kJ/mol)
CC(=O)N1NN1N=S.S=C1C=CC1 -> CC(=O)N1NN1N1SC2=CC(C2)S1 | 62 | 3
CC(=O)N1NN1N=S.S=C1C=CC1 -> C=C(OC1CC(=S)C1)N1NN1N=S | 172 | 12
C/C=N\C(N)=C(\CC)C(C)=S -> CC[C@@]1(C(C)=S)C(N)=N[C@H]1C | 154 | 2